Lowest calculated barriers found (gas phase, no zero-point energy; reactants and products apart; closed-shell steps only; machine-learned potential)

Reactions of C=CC(=C)C.N=CCF
  CC1=CCNC(CF)C1   barrier 99 ± 3 kJ/mol   ΔE -146 ± 3 kJ/mol
  CC1=CCC(CF)NC1   barrier 106 ± 3 kJ/mol   ΔE -144 ± 3 kJ/mol
  C=CC(C)(C)N/C=C/F   barrier 171 ± 3 kJ/mol   ΔE -44 ± 3 kJ/mol
  C=C=C(C)CC(N)CF   barrier 176 ± 3 kJ/mol   ΔE -31 ± 3 kJ/mol
  C=CC(C)CN/C=C/F   barrier 190 ± 3 kJ/mol   ΔE -38 ± 3 kJ/mol
  CC(C)=CCC(F)C=N   barrier 203 ± 9 kJ/mol   ΔE -103 ± 3 kJ/mol

Reactions of N=C(CCCO)CC(=O)O
  C=C(O)O.N#CCCCO   barrier 182 ± 3 kJ/mol   ΔE +122 ± 3 kJ/mol
  N/C(=C\CCO)CC(=O)O   barrier 290 ± 3 kJ/mol   ΔE -8 ± 3 kJ/mol
  N=C(C=C=O)CCCO.O   barrier 313 ± 3 kJ/mol   ΔE +135 ± 3 kJ/mol
  CC(=N)CCCOC(=O)O   barrier 348 ± 3 kJ/mol   ΔE -37 ± 3 kJ/mol
  CC(=O)O.N#CCCCO   barrier 385 ± 3 kJ/mol   ΔE +9 ± 3 kJ/mol

Reactions of CC(=O)NC(=N)CCC#N
  CC(=N)O.N#CCCC#N   barrier 149 ± 3 kJ/mol   ΔE +93 ± 3 kJ/mol
  CC(=O)N/C(N)=C/CC#N   barrier 282 ± 3 kJ/mol   ΔE +29 ± 3 kJ/mol
  C=C(O)NC(=N)CCC#N   barrier 289 ± 3 kJ/mol   ΔE +103 ± 3 kJ/mol
  C.N#CCCC(=N)N=C=O   barrier 361 ± 3 kJ/mol   ΔE +74 ± 3 kJ/mol
  CC(=O)NC(=N)CC=C=N   barrier 394 ± 3 kJ/mol   ΔE +115 ± 3 kJ/mol
  CC(=O)N=C=N.CCC#N   barrier 413 ± 3 kJ/mol   ΔE +120 ± 3 kJ/mol

Reactions of CC(=N)CO.CN(C)C
  CC(=N)C=O.CN(C)C.[H][H]   barrier 206 ± 3 kJ/mol   ΔE +115 ± 3 kJ/mol

Reactions of C#[N+][O-].N#CCCC=N
  N=CCCc1ncno1   barrier 74 ± 3 kJ/mol   ΔE -214 ± 3 kJ/mol
  N#CCCC=N.[C-]#[N+]O   barrier 103 ± 3 kJ/mol   ΔE +61 ± 3 kJ/mol

Reactions of CC(=N)Cc1ccc(F)cc1
  C=C1C=CC(F)=CC1.CC#N   barrier 251 ± 3 kJ/mol   ΔE +156 ± 3 kJ/mol
  CC#N.Cc1ccc(F)cc1   barrier 402 ± 4 kJ/mol   ΔE +23 ± 3 kJ/mol
  C.N#CCc1ccc(F)cc1   barrier 418 ± 3 kJ/mol   ΔE +24 ± 3 kJ/mol